Calculated relative energies of isomers, kJ/mol (gas phase, electronic energies; best shapes found; ±2 kJ/mol)

isomer,energy
COC(C)(CN)/C(S)=C/Br,0
CO[C@@]1(C)[C@H](N)[C@@]1(S)CBr,27
C[C@@H](Br)C(=[SH+])[C@](C)([O-])CN,172

isomer,energy
C/C(O)=N\C(N)=O,0
NC1=NC(O)CO1,79
N=C1NC(O)CO1,96
NC1(O)N=CCO1,112
N=C(N)OCC=O,126
N=C=NC(O)CO,171

isomer,energy
CC(O)(O)C(O)CC=N,0
CC(=O)C(O)CCNO,147
C[C@H](NO)[C@@](C)(O)C=O,154
C[C@@]1(O)[C@@H](NO)C[C@@H]1O,206

isomer,energy
C/C=C(Br)/C(F)=N/O,0
C=C/C(Br)=C(/F)NO,66
CC1C(Br)=C(F)N1O,100

isomer,energy
CC(=O)[C@H](C)[C@H](C)N,0
CCC(N)CC(C)=O,1
CC(C=N)C(C)(C)O,28
CCC(C)(O)CC=N,40
C[C@@H]1[C@@H](N)C[C@@]1(C)O,63

isomer,energy
CC(N)(Cl)C(C)(C)C=O,0
CC(C)(Cl)C(C)(N)C=O,9
C[C@]1(Cl)C[C@@H](O)[C@@]1(C)N,44
CC(C)(Cl)[C@@]1(C)N[C@H]1O,89